Computed barriers and reaction energies (electronic energies, gas phase; reactants and products apart; closed-shell steps only; from a machine-learned potential)

CCC[C:1](OCC)([SH:2])[O:3]C → CCC[C:1](OCC)=[S:2].C[OH:3] (loss of methanol): broken C1–O3, S2–H4; formed O3–H4; Ea = 35.3 ± 0.7 kcal/mol, ΔE 3.8 ± 0.7 kcal/mol

CCC[C:1](OC)([SH:2])[O:3]CC → CCC[C:1](OC)=[S:2].CC[OH:3] (loss of ethanol): broken C1–O3, S2–H4; formed O3–H4; Ea = 35.8 ± 0.7 kcal/mol, ΔE 3.7 ± 0.7 kcal/mol

CCCC(S)(OC)[O:1][CH2:2][CH3:3] → CCCC(S)(OC)[OH:1].[CH2:2]=[CH2:3] (loss of ethylene): broken O1–C2, C3–H4; formed O1–H4; Ea = 68.9 ± 0.7 kcal/mol, ΔE 17.0 ± 0.7 kcal/mol

CCC[C:1](S)([O:2]C)[O:3][CH2:4]C → CCC[C:1](S)=[O:3].C[O:2][CH2:4]C (fragmentation): broken C1–O2, O3–C4; formed O2–C4; Ea = 70.0 ± 0.7 kcal/mol, ΔE 0.8 ± 0.7 kcal/mol

CCC[C:1](OCC)([SH:2])[O:3][CH3:4] → CCC[C:1](OCC)=[O:3].[SH:2][CH3:4] (loss of methanethiol): broken C1–S2, O3–C4; formed S2–C4; Ea = 72.7 ± 2.1 kcal/mol, ΔE -15.7 ± 0.7 kcal/mol

CCO[C:2](OC)([CH2:1]CC)[SH:3] → CCO[C:2](OC)=[S:3].CC[CH3:1] (fragmentation): broken C1–C2, S3–H4; formed C1–H4; Ea = 77.3 ± 0.7 kcal/mol, ΔE -0.7 ± 0.7 kcal/mol

NC(CCO)[SH:1].NC/[C:3](F)=[CH:2]/N → NC[C@H:3](F)[C@@H:2](N)[S:1][C@H](N)CCO (addition): broken S1–H4; formed S1–C2, H4–C3; Ea = 39.0 ± 0.8 kcal/mol, ΔE -16.9 ± 0.8 kcal/mol

NC/[C:3](F)=[CH:2]/N.OCCC(S)[NH2:1] → NC[C@H:3](F)[C@@H:2](N)[NH:1][C@@H](S)CCO (addition): broken N1–H4; formed N1–C2, H4–C3; Ea = 58.8 ± 0.8 kcal/mol, ΔE -14.8 ± 0.8 kcal/mol

NC(S)[CH2:1]CO.NC/[C:3](F)=[CH:2]/N → NC[C:3](F)([C@H:1](CO)[C@@H](N)S)[CH2:2]N (addition): broken C1–H4; formed C1–C3, H4–C2; Ea = 90.1 ± 0.9 kcal/mol, ΔE -18.8 ± 0.8 kcal/mol

CC[SiH2][C:2](=C=[CH2:1])[C:3](=O)[OH:4] → CC[SiH2][C:2]#C[CH3:1].O=[C:3]=[O:4] (loss of carbon dioxide): broken C2–C3, O4–H5; formed C1–H5; Ea = 39.1 ± 0.6 kcal/mol, ΔE -10.8 ± 0.6 kcal/mol

CC[SiH2]C(=C=[CH2:1])C(O)=[O:2] → CC[SiH2]C(C#[CH:1])=C(O)[OH:2] ([1,5] hydrogen shift): broken C1–H3; formed O2–H3; Ea = 51.2 ± 0.7 kcal/mol, ΔE 20.0 ± 0.6 kcal/mol

C=[C:1]=C(C(=O)O)[SiH2:2]CC → C=[CH:1]/C(C(=O)O)=[SiH:2]/CC ([1,3] hydrogen shift): broken Si2–H3; formed C1–H3; Ea = 51.7 ± 0.8 kcal/mol, ΔE 5.9 ± 0.7 kcal/mol

C=[C:1]=C(C(O)=[O:3])[SiH2:2]CC → C=[C:1]1C(=C(O)[OH:3])[SiH:2]1CC (rearrangement): broken Si2–H4; formed C1–Si2, O3–H4; Ea = 64.3 ± 0.7 kcal/mol, ΔE 30.8 ± 0.7 kcal/mol

C=C=[C:1]([SiH2]CC)[C:2](=O)[OH:3] → C=C=[CH:1][SiH2]CC.O=[C:2]=[O:3] (loss of carbon dioxide): broken C1–C2, O3–H4; formed C1–H4; Ea = 67.2 ± 0.7 kcal/mol, ΔE -3.0 ± 0.6 kcal/mol

C=[C:1]=C([SiH2]C[CH3:2])C(O)=[O:3] → C=[C:1]1C(=C(O)[OH:3])[SiH2]C[CH2:2]1 (rearrangement): broken C2–H4; formed C1–C2, O3–H4; Ea = 75.3 ± 0.7 kcal/mol, ΔE -5.8 ± 0.7 kcal/mol

CB[CH:1](C)CC.C[Si:2]1(S)C[CH2:3]1 → CB[C@@:1](C)(CC)[Si@@:2](C)(S)C[CH3:3] (two become one): broken C1–H4, Si2–C3; formed C1–Si2, H4–C3; Ea = 49.4 ± 0.8 kcal/mol, ΔE -45.0 ± 0.8 kcal/mol

S[CH:4]=C=[N:3][NH:2][SiH3:1] → S[CH2:4]C#[N:3].[SiH2:1]=[NH:2] (fragmentation): broken Si1–H5, N2–N3; formed C4–H5; Ea = 34.3 ± 2.0 kcal/mol, ΔE -9.4 ± 0.4 kcal/mol

[SiH3]NN=[C:1]=C[SH:2] → [SiH3]N/N=[CH:1]\C=[S:2] ([1,3] hydrogen shift): broken S2–H3; formed C1–H3; Ea = 49.0 ± 0.4 kcal/mol, ΔE -15.6 ± 0.4 kcal/mol

CC1=C(Cl)[O:1][CH:2]2C=NNC2=N1 → C/C(=N/c1[nH]nc[cH:2]1)C(Cl)=[O:1] (ring opening): broken O1–C2; Ea = 21.3 ± 0.8 kcal/mol, ΔE -25.1 ± 0.8 kcal/mol

CC1=[C:1](Cl)O[CH:2]2C=NNC2=N1 → CC1=Nc2[nH]nc[c:2]2O[CH:1]1Cl ([1,5] hydrogen shift): broken C2–H3; formed C1–H3; Ea = 38.6 ± 0.8 kcal/mol, ΔE -19.9 ± 0.8 kcal/mol

CC1=C(Cl)OC2C=N[NH:1]C2=[N:2]1 → CC1=C(Cl)OC2C=N[N:1]=C2[NH:2]1 ([1,3] hydrogen shift): broken N1–H3; formed N2–H3; Ea = 67.8 ± 0.8 kcal/mol, ΔE 6.2 ± 0.8 kcal/mol

CC1=[C:1](Cl)O[CH:2]2C(=N1)NN=[CH:3]2 → CC1=NC2=[CH:2]O[C:1]1(Cl)[CH:3]=NN2 ([1,5] shift of a group): broken C2–C3; formed C1–C3; Ea = 86.3 ± 0.8 kcal/mol, ΔE 46.3 ± 0.8 kcal/mol

CC(=O)[n+]1[cH:1]ccc[c:2]1[O:3]C(C)=[O:4] → CC(=O)[N+]1=[C:2]=CC=C[CH:1]1[O:4]C(C)=[O:3] ([3,3] sigmatropic shift): broken C2–O3; formed C1–O4; Ea = 85.8 ± 0.9 kcal/mol, ΔE 74.3 ± 0.9 kcal/mol

N[Si@@H]1O[C@@:2]([CH3:1])([Cl:3])CCP1 → N[SiH]1O[C:2](=[CH2:1])CCP1.[ClH:3] (loss of hydrogen chloride): broken C1–H4, C2–Cl3; formed Cl3–H4; Ea = 37.9 ± 0.6 kcal/mol, ΔE 21.8 ± 0.6 kcal/mol

N[Si@@H]1O[C@@:2]([CH3:1])([Cl:3])CCP1 → N[Si@@H]1O[C@@H:2]([CH2:1][Cl:3])CCP1 (rearrangement): broken C1–H4, C2–Cl3; formed C1–Cl3, C2–H4; Ea = 65.1 ± 0.6 kcal/mol, ΔE 7.2 ± 0.6 kcal/mol

C[C@@:1]1([Cl:2])O[Si@@H](N)P[CH2:4][CH2:3]1 → C[C@@:1]1([CH2:3][Cl:2])O[Si@@H](N)P[CH2:4]1 (rearrangement): broken C1–Cl2, C3–C4; formed C1–C4, Cl2–C3; Ea = 65.7 ± 0.6 kcal/mol, ΔE 3.3 ± 0.6 kcal/mol

N[Si@H]1PCC[C@@:2](Cl)([CH3:1])[O:3]1 → N[SiH](PCC[C:2](Cl)=[CH2:1])[OH:3] (rearrangement): broken C1–H4, C2–O3; formed O3–H4; Ea = 71.8 ± 0.6 kcal/mol, ΔE 15.0 ± 0.6 kcal/mol

C[C@:1]1(Cl)[CH2:2]CP[Si@H](N)[O:3]1 → C/[C:1](Cl)=[CH:2]/CP[SiH](N)[OH:3] (rearrangement): broken C1–O3, C2–H4; formed O3–H4; Ea = 75.2 ± 0.6 kcal/mol, ΔE 12.9 ± 0.7 kcal/mol

CC(O)/[CH:1]=C/N.O=C(Cl)C#[C:2]F → C[C@H](O)[C@@H:1](C=[NH2+])[C:2](F)=C=C([O-])Cl (addition): formed C1–C2; Ea = 7.5 ± 0.8 kcal/mol, ΔE -13.6 ± 0.9 kcal/mol

CC(O)/[CH:1]=C/[NH2:2].O=C(Cl)[C:3]#[C:4]F → C[C@@H](O)[C@@H:1](C=[NH:2])/[C:3](C(=O)Cl)=[CH:4]/F (addition): broken N2–H5; formed C1–C3, H5–C4; Ea = 24.2 ± 0.9 kcal/mol, ΔE -55.5 ± 0.8 kcal/mol

CC(O)/C=C/[NH2:1].FC#C[C:3](Cl)=[O:2] → C[C@@H](O)/C=C/[NH:1][C@@:3](Cl)(C#CF)[OH:2] (addition): broken N1–H4; formed N1–C3, H4–O2; Ea = 35.2 ± 0.9 kcal/mol, ΔE -4.8 ± 0.8 kcal/mol

C[C@H]1S[O:1][C@@:2]2([OH:3])C=CSC[C@@H]12 → C[C@@H](S[OH:1])[C@@H]1CSC=C[C:2]1=[O:3] (rearrangement): broken O1–C2, O3–H4; formed O1–H4; Ea = 30.3 ± 0.8 kcal/mol, ΔE -1.7 ± 0.8 kcal/mol

C[C@H]1SO[C@@:1]2([OH:2])C=CSC[C@@H:3]12 → CC1SO[C:1]2=[C:3]1CSC=C2.[OH2:2] (loss of water): broken C1–O2, C3–H4; formed O2–H4; Ea = 65.7 ± 0.8 kcal/mol, ΔE 15.3 ± 0.8 kcal/mol

O[C@]12C=CSC[C@H]1[C@@H:2]([CH3:1])[S:3]O2 → O[C@]1(O[SH:3])C=CSC[C@H]1[CH:2]=[CH2:1] (rearrangement): broken C1–H4, C2–S3; formed S3–H4; Ea = 73.7 ± 0.8 kcal/mol, ΔE 19.6 ± 0.8 kcal/mol

C[C@H]1SO[C@]2([OH:1])[C@H]1CS[CH:3]=[CH:2]2 → C[C@H]1SO[C@]23[C@H]1CS[CH2:3][C@H:2]2[O:1]3 (rearrangement): broken O1–H4; formed O1–C2, C3–H4; Ea = 76.5 ± 0.8 kcal/mol, ΔE 16.3 ± 0.8 kcal/mol

C[C@H]1SO[C@:1]2([OH:2])[C@H]1CSC=[CH:3]2 → C[C@H]1SO[C:1]2=[C:3]=CSC[C@@H]12.[OH2:2] (loss of water): broken C1–O2, C3–H4; formed O2–H4; Ea = 79.0 ± 0.8 kcal/mol, ΔE 52.4 ± 0.8 kcal/mol

C[C@H]1SO[C@@:1]2([OH:2])C=CSC[C@@H:3]12 → CC1SO[C:1](=[O:2])/C=C\SC[CH2:3]1 (rearrangement): broken C1–C3, O2–H4; formed C3–H4; Ea = 85.0 ± 0.8 kcal/mol, ΔE 6.2 ± 0.8 kcal/mol

C=CC=[C:3]=[N:4]N.C[C:1]#C/C=[CH:2]/N → C=C/C=[C:3]1/[C:1](C)=C=C[CH:2](N)[N:4]1N ([4+2] cycloaddition): formed C1–C3, C2–N4; Ea = 23.2 ± 0.8 kcal/mol, ΔE -16.6 ± 0.8 kcal/mol

CC1=C[CH2:1]C[C@](Cl)(Br)[C@H:2]1[Cl:3] → CC1=[CH:2]C(Cl)(Br)C[CH:1]=C1.[ClH:3] (loss of hydrogen chloride): broken C1–H4, C2–Cl3; formed Cl3–H4; Ea = 49.5 ± 0.7 kcal/mol, ΔE 14.8 ± 0.7 kcal/mol

CC1=CC[CH2:1][C@:2](Cl)([Br:3])[C@H]1Cl → CC1=CC[CH:1]=[C:2](Cl)C1Cl.[BrH:3] (loss of hydrogen bromide): broken C1–H4, C2–Br3; formed Br3–H4; Ea = 50.8 ± 0.7 kcal/mol, ΔE 15.6 ± 0.7 kcal/mol

CC1=CCC[C@:1](Cl)([Br:2])[C@H:3]1Cl → CC1=CCC[C:1](Cl)=[C:3]1Cl.[BrH:2] (loss of hydrogen bromide): broken C1–Br2, C3–H4; formed Br2–H4; Ea = 53.7 ± 0.7 kcal/mol, ΔE 16.6 ± 0.8 kcal/mol

CC1=C[CH2:1][CH2:2][C@:3](Cl)([Br:4])[C@H]1Cl → CC1=C[CH2:1][C@:3](Cl)([CH2:2][Br:4])[C@H]1Cl (rearrangement): broken C1–C2, C3–Br4; formed C1–C3, C2–Br4; Ea = 72.0 ± 0.8 kcal/mol, ΔE 2.4 ± 0.7 kcal/mol